Calculated start, saddle point and product (gas phase, no zero-point energy; ±0.6 kcal/mol)

CCC(C)NCC=O → CC[C@H](C)N1C[C@@H]1O

Reactant (Å):
C 0.751 -0.455 2.260
C -0.374 -0.971 1.377
C -0.560 -0.164 0.098
C -1.849 -0.565 -0.612
N 0.635 -0.303 -0.737
C 0.733 0.670 -1.805
C 1.168 2.010 -1.255
O 0.933 3.064 -1.792
H 0.857 -1.061 3.158
H 1.697 -0.467 1.723
H 0.555 0.572 2.572
H -0.186 -2.014 1.099
H -1.315 -0.965 1.930
H -0.624 0.896 0.373
H -1.975 -0.038 -1.557
H -1.844 -1.638 -0.817
H -2.716 -0.346 0.010
H 0.679 -1.242 -1.109
H -0.176 0.822 -2.396
H 1.522 0.356 -2.493
H 1.748 1.955 -0.316

Transition state (Å), 58 kcal/mol above it:
C -1.643 1.113 0.514
C -1.322 -0.360 0.291
C 0.131 -0.758 0.555
C 0.668 -0.200 1.862
N 1.047 -0.340 -0.516
C 0.941 -0.873 -1.898
C 0.929 0.602 -1.744
O 2.121 1.193 -1.670
H -2.658 1.331 0.188
H -0.967 1.766 -0.036
H -1.571 1.377 1.568
H -1.948 -0.966 0.949
H -1.592 -0.652 -0.727
H 0.178 -1.850 0.590
H 1.660 -0.597 2.065
H 0.011 -0.467 2.689
H 0.741 0.886 1.815
H 2.103 0.325 -0.636
H 0.004 -1.383 -2.090
H 1.833 -1.344 -2.285
H 0.012 1.160 -1.899

Product (Å), at 20 kcal/mol:
C -1.631 1.181 0.499
C -1.343 -0.288 0.196
C 0.061 -0.784 0.570
C 0.525 -0.244 1.913
N 1.126 -0.515 -0.412
C 0.978 -1.025 -1.783
C 0.968 0.423 -1.485
O 2.040 1.263 -1.750
H -2.605 1.463 0.105
H -0.889 1.850 0.064
H -1.643 1.366 1.572
H -2.064 -0.900 0.743
H -1.530 -0.493 -0.860
H 0.014 -1.873 0.634
H 1.455 -0.725 2.207
H -0.224 -0.422 2.685
H 0.704 0.828 1.851
H 2.798 0.880 -1.300
H 0.037 -1.490 -2.058
H 1.866 -1.482 -2.199
H 0.036 0.955 -1.602

Bond lengths, start to saddle to product (Å; atoms in order): N5–H18 1.01, 1.25, 2.35; N5–C7 2.43, 1.55, 1.43; O8–H18 4.37, 1.35, 0.96


CC/C(F)=C(/CF)NC → CCC(F)/C(CF)=N/C ([1,3] hydrogen shift)

Reactant (Å):
C 2.062 2.038 0.327
C 1.055 1.489 -0.683
C -0.190 1.012 -0.025
F -0.789 2.008 0.687
C -0.785 -0.188 -0.065
C -2.006 -0.459 0.751
F -3.051 -0.885 -0.062
N -0.351 -1.234 -0.890
C -0.281 -2.564 -0.302
H 2.938 2.438 -0.181
H 2.388 1.254 1.009
H 1.616 2.835 0.917
H 0.791 2.269 -1.402
H 1.508 0.680 -1.252
H -2.322 0.437 1.273
H -1.825 -1.254 1.475
H 0.489 -1.001 -1.394
H -1.283 -2.914 -0.065
H 0.331 -2.609 0.606
H 0.138 -3.243 -1.038

Transition state (Å), 60 kcal/mol above it:
C 1.560 1.695 0.975
C 1.225 1.340 -0.471
C -0.250 1.086 -0.717
F -0.974 2.209 -0.319
C -0.793 -0.160 -0.230
C -1.384 -0.440 1.103
F -2.353 -1.430 1.056
N -0.619 -1.010 -1.217
C -0.425 -2.448 -1.040
H 2.614 1.950 1.080
H 1.353 0.859 1.644
H 0.972 2.548 1.307
H 1.534 2.154 -1.128
H 1.783 0.457 -0.785
H -1.839 0.471 1.486
H -0.603 -0.766 1.793
H -0.229 0.031 -1.849
H -1.271 -2.863 -0.499
H 0.491 -2.661 -0.487
H -0.361 -2.910 -2.020

Product (Å), at -3 kcal/mol:
C 1.476 1.567 0.826
C 1.160 1.509 -0.662
C -0.252 1.048 -0.964
F -1.152 1.980 -0.443
C -0.562 -0.313 -0.380
C -1.241 -0.383 0.972
F -2.539 -0.854 0.817
N -0.187 -1.316 -1.062
C -0.393 -2.658 -0.535
H 2.475 1.966 0.990
H 1.444 0.574 1.278
H 0.769 2.206 1.351
H 1.293 2.492 -1.115
H 1.835 0.819 -1.171
H -1.295 0.595 1.439
H -0.713 -1.077 1.624
H -0.418 1.007 -2.039
H -1.287 -2.757 0.078
H 0.479 -2.946 0.053
H -0.463 -3.348 -1.372

Bond lengths, start to saddle to product (Å; atoms in order): N8–H17 1.01, 1.28, 2.53; C3–H17 2.53, 1.55, 1.09